[1,3] hydrogen shift: 6 computed examples (gas phase, electronic energies; closed-shell steps only; ±0.5 kcal/mol)

reaction energy in kcal/mol
- O=C1N=C(O)COC(=S)S1 → O=C1COC(=S)SC(=O)N1: -11.1
- CBCCN → C[BH2-]CC=[NH2+]: 17.1
- CC(C)(C)C#[N+]CO → CC(C)(C)/C=N\C=[OH+]: -1.5
- N#CCC(F)N=O → N#CC/C(F)=N\O: -16.6
- BCC(=O)O → BC=C(O)O: 8.8
- NC(=O)CBCO → N=C(O)CBCO: 14.1